Easiest reactions found, calculated (gas phase, no zero-point energy; reactants and products apart; closed-shell steps only; ±0.8 kcal/mol)

{"reactant": "CC(NS)N(S)C(C)(C)C", "reactions_kcal_mol": [{"product": "C/C=N\\S.CC(C)(C)NS", "reaction_energy": 11, "barrier": 60}]}

---

{"reactant": "N/C=C(/F)PF.NC#CC1CC1", "reactions_kcal_mol": [{"product": "N=CC(F)(PF)/C(=C/N)C1CC1", "reaction_energy": -44, "barrier": 31, "type": "addition"}]}